Computed reactions, easiest found (electronic energies, gas phase; reactants and products apart; ±4 kJ/mol)

Start: CC#CNSC.NC(N)=C1CN1
* CC#CNSC.N=C(N)C1CN1, barrier 66 kJ/mol, energy change -100 kJ/mol